Calculated reaction energies (gas phase, no zero-point energy; products apart; closed-shell steps only; machine-learned potential, ±0.6 kcal/mol)

{
  "reactant": "C=C(C)CSCC(C)C",
  "reactions_kcal_mol": [
    {
      "product": "C=C(C)C.C=C(C)CS",
      "reaction_energy": 22.0
    }
  ]
}

{
  "reactant": "CC#CCSCC(C)C",
  "reactions_kcal_mol": [
    {
      "product": "C=C=C(C)C(C)C.C=S",
      "reaction_energy": 27.0
    }
  ]
}

{
  "reactant": "CSCc1cccs1",
  "reactions_kcal_mol": [
    {
      "product": "C=C1CC=CS1.C=S",
      "reaction_energy": 46.5
    },
    {
      "product": "C=S.Cc1cccs1",
      "reaction_energy": 25.8
    },
    {
      "product": "C1=CC2(CSC2)SC1",
      "reaction_energy": 17.1
    },
    {
      "product": "CS/C=C1\\C=CCS1",
      "reaction_energy": 14.5,
      "type": "[1,5] hydrogen shift"
    },
    {
      "product": "CS/C=C1/C=CCS1",
      "reaction_energy": 13.5,
      "type": "[1,5] hydrogen shift"
    },
    {
      "product": "CSCC=C=CC=S",
      "reaction_energy": 48.0
    },
    {
      "product": "C1=C[C@@H]2CSC[C@H]2S1",
      "reaction_energy": 7.9
    }
  ]
}